Calculated reactions (electronic energies, gas phase; closed-shell steps only)

Reactions of C[C@@]12C[C@@H](S[C@H](Cl)O1)[C@@H]2F

| product | barrier (kcal/mol) |
|---|---|
| C=C1C[C@@H](S[C@@H](O)Cl)[C@@H]1F | 64.2 ± 0.7 |
| CC1=C[C@@H](S[C@@H](O)Cl)[C@@H]1F | 69.1 ± 0.7 |
| C[C@]1(O[C@H](S)Cl)C=C[C@@H]1F | 71.6 ± 2.1 |
| C=C1O[C@@H](Cl)S[C@H](C)[C@@H]1F | 93.3 ± 0.7 |

Reactions of C=C(F)/C=C(/CC)CCC

| product | barrier (kcal/mol) |
|---|---|
| C#C/C=C(/CC)CCC.F | 72.7 ± 0.7 |
| C=C(/C=C(/F)CCC)CC | 75.2 ± 0.7 |
| CC[C@@H]1C=C(F)C[C@@H](C)C1 | 77.5 ± 2.1 |
| C=C=C=C(CC)CCC.F | 81.4 ± 0.7 |